Calculated relative energies of isomers, kJ/mol (gas phase, no zero-point energy; best shapes found; machine-learned potential, ±3 kJ/mol)

isomer,energy
[N-]=[N+]=NCCC(F)F,0
N=N/N=C/CC(F)F,50
N=N/N=C\CC(F)F,55

isomer,energy
CC(=O)NCNC(=O)CN,0
C=C(O)NCNC(=O)CN,114
CC(=O)NCNC1(O)CN1,164